Computed reactions and their energies (gas phase, electronic energies; relative to separate molecules; ±0.03 eV)

product, reaction energy (eV)

Start: N/C(=C/PS)ON=C1CC1
NC1(/C=P/S)ON1C1CC1	-0.02
SP/C=C1/NC2(CC2)NO1	-0.50
Start: C=CC(O)SP.O=C1CC1(F)F
O=C1C[C@@H]([C@H](O)SP)CC1(F)F	-3.39
C[C@@H](OC1=CC1(F)F)[C@@H](O)SP	-0.70  (addition)
Start: CC1CN=C1Br.NC1C=C1Br
C[C@@H]1CN2[C@@H](/C(Br)=C/N)[C@@]12Br	-2.03
C[C@@H]1CN(C2=C[C@H]2N)C1(Br)Br	-1.02
CC1=C(Br)N([C@@H]2[C@@H](N)[C@H]2Br)C1	-1.45  (addition)
C[C@@H]1C=N[C@]1(Br)[C@@]1(Br)C[C@H]1N	-2.12  (addition)